Easiest reactions found, calculated (electronic energies, gas phase; from a machine-learned potential)

CC(=O)CC(C)=[N+]=[N-]
* CC1=NNCC(=O)C1, barrier 50.0 ± 0.6 kcal/mol, reaction energy -17.2 ± 0.6 kcal/mol
* CC(=O)/C=C(\C)N=N, barrier 51.1 ± 2.1 kcal/mol, reaction energy +6.8 ± 0.6 kcal/mol
* C=C(C)/N=N\C(C)=O, barrier 51.5 ± 2.1 kcal/mol, reaction energy +9.7 ± 0.6 kcal/mol
* CC(=O)/C=C(/C)N=N, barrier 52.8 ± 2.1 kcal/mol, reaction energy +4.9 ± 0.6 kcal/mol
* C=C(CC(C)=O)N=N, barrier 53.0 ± 0.6 kcal/mol, reaction energy +3.4 ± 0.6 kcal/mol

CC(=[N+]=[N-])C(=O)O
* Cc1nnoc1O, barrier 22.1 ± 0.5 kcal/mol, reaction energy +20.9 ± 0.5 kcal/mol
* C=C(N=N)C(=O)O, barrier 59.9 ± 0.5 kcal/mol, reaction energy +17.1 ± 0.5 kcal/mol

C=CCC(C)=[N+]=[N-]
* C[C@@]12C[C@@H]1CN=N2, barrier 23.4 ± 0.5 kcal/mol, reaction energy -9.7 ± 0.5 kcal/mol
* CC1=NN2CC2C1, barrier 24.1 ± 0.5 kcal/mol, reaction energy -7.8 ± 0.5 kcal/mol
* C=C1CC(C)=NN1, barrier 49.9 ± 0.5 kcal/mol, reaction energy -24.5 ± 0.5 kcal/mol
* C=CCC(=C)N=N, barrier 53.1 ± 0.5 kcal/mol, reaction energy +3.1 ± 0.5 kcal/mol